[1,2] hydrogen shift: 10 computed examples (gas phase, electronic energies; closed-shell steps only; from a machine-learned potential, ±0.6 kcal/mol)

(reaction energy, barrier; kcal/mol)
- CN/C=C(\CN=O)SN → CN/C=C(\C=[NH+]/[O-])SN: -14.9, 38.6
- CC(C)(CN)CNS → CC(C)(CN)C[NH2+][S-]: +10.1, 44.2
- C=COC(C#N)(CC)N(C)S → C=COC(C#N)(CC)[NH+](C)[S-]: +13.4, 45.1
- C=C(OC)C1=NNO1 → C=C(OC)[C-]1[NH+]=NO1: +14.7, 48.6
- CN/N=C1\C=CCN1C → CN[N-]C1=CCC=[N+]1C: +36.3, 51.0
- NC(N/C=C\O)SS → NC(N/C=C\O)[SH]=S: +14.2, 54.0
- CC1CC=N[SiH2]1 → CC1CC=[NH+][SiH-]1: +28.4, 71.4
- [O-]/C(F)=C/CC1CO1 → [O-]/C(F)=C/CC1[CH-][OH+]1: +55.5, 72.2
- C#CC(F)/N=C(\C)SN=O → C#C[C-](F)/[NH+]=C(\C)SN=O: +24.6, 72.8
- C=NC(Br)ON(C)C → [CH2-]/[NH+]=C(/Br)ON(C)C: +36.1, 73.3